Computed reactions, easiest found (gas phase, no zero-point energy; reactants and products apart; closed-shell steps only)

CCC1(CC)SPNC1=S

| product | reaction energy (kJ/mol) | barrier (kJ/mol) |
|---|---|---|
| CCC1(CC)S/C1=[NH+]/P[S-] | 158 ± 3 | 170 ± 3 |
| CCC1(CC)SPN=C1S | 35 ± 3 | 172 ± 3 |
| CCC1(CC)SP=[NH+]C1[S-] | 125 ± 3 | 231 ± 3 |
| CCC1(CC)[SH+]PN=C1[S-] | 173 ± 3 | 284 ± 3 |

* * *

CC#CSCOCC

| product | reaction energy (kJ/mol) | barrier (kJ/mol) |
|---|---|---|
| C[C@H]1[C]SCO[C@@H]1C | 46 ± 2 | 272 ± 2 |
| C=[S+]/[C-]=C(/C)OCC | 120 ± 2 | 285 ± 2 |
| CC1[C]SCOCC1 | 71 ± 2 | 297 ± 9 |
| C=C.CC#CSCO | 73 ± 2 | 302 ± 2 |
| CC#CSC.CC=O | 13 ± 2 | 332 ± 2 |
| CC.CC#CSC=O | -5 ± 2 | 358 ± 2 |

* * *

CCCC(=O)C(=N)CC

| product | reaction energy (kJ/mol) | barrier (kJ/mol) |
|---|---|---|
| CCCC1(O)N=C1CC | 120 ± 3 | 373 ± 3 |

* * *

C=COCCF.COn1nc[nH]o[nH]1

| product | reaction energy (kJ/mol) | barrier (kJ/mol) |
|---|---|---|
| COn1[nH]oncn1CCOCCF | -63 ± 4 | 187 ± 4 |

* * *

Cl[C@H]1PS[C@@H]1Cl.PSC1=NCC1

| product | reaction energy (kJ/mol) | barrier (kJ/mol) |
|---|---|---|
| Cl/C=C\Cl.PSC1=[N+](P[S-])CC1 | 54 ± 4 | 172 ± 9 |

* * *

CON[C@H](NN)[C@H](O)S

| product | reaction energy (kJ/mol) | barrier (kJ/mol) |
|---|---|---|
| CONC(C=S)NN.O | 66 ± 3 | 145 ± 3 |
| CO.N=C(NN)C(O)S | -127 ± 3 | 261 ± 3 |

* * *

C/C(N)=C1/ON1C

| product | reaction energy (kJ/mol) | barrier (kJ/mol) |
|---|---|---|
| C/N=C(/O)C(C)=N | -272 ± 2 | 36 ± 9 |

* * *

O=C(O)C/C=[NH+]\[BH2-]O

| product | reaction energy (kJ/mol) | barrier (kJ/mol) |
|---|---|---|
| [O-]B/[NH+]=C\CC(O)O | 29 ± 2 | 104 ± 2 |
| O=C(O)CCNBO | -182 ± 2 | 120 ± 2 |
| O=C(O)C/C=N\BO.[H][H] | 8 ± 2 | 194 ± 2 |
| O=C(O)CC1[NH2+][BH-]1O | -42 ± 2 | 233 ± 2 |
| C/C=[NH+]\[BH2-]O.O=C=O | -25 ± 2 | 318 ± 2 |